Calculated barriers for different R in [R]C1C(=O)NC1c1cccs1 (retro-[2+2] cycloaddition) (gas phase, no zero-point energy; lowest routes found; ±4 kJ/mol)

R = aminomethyl: NC[C@H]1C(=O)N[C@@H]1c1cccs1 → N=C=O.NC/C=C/c1cccs1

barrier, kJ/mol
CC(=O)[C@H]1C(=O)N[C@@H]1c1cccs1 → CC(=O)/C=C/c1cccs1.N=C=O: 177
NC[C@H]1C(=O)N[C@@H]1c1cccs1 → N=C=O.NC/C=C/c1cccs1: 184
CO[C@H]1C(=O)N[C@@H]1c1cccs1 → CO/C=C/c1cccs1.N=C=O: 186
N#C[C@H]1C(=O)N[C@@H]1c1cccs1 → N#C/C=C/c1cccs1.N=C=O: 187
CN(C)[C@H]1C(=O)N[C@@H]1c1cccs1 → CN(C)/C=C/c1cccs1.N=C=O: 209